Isomers by computed energy, kcal/mol (gas phase, no zero-point energy; best shapes found; ±0.6 kcal/mol)

CC1SCNC(=O)C1=O < C/C=C(\O)C(=O)NC=S < CC1SCN=C(O)C1=O < C=NC(=O)C(=O)C(C)S < C=CSCNC(O)=C=O
0, 2, 6, 21, 54

C[Si](C)(C)C/C=C\C=C\C(F)F < C=C(/C=C\C[Si](C)(C)C)C(F)F < C[Si](C)(C)/C=C/[C@H]1C[C@@H]1C(F)F ≈ C[Si](C)(C)C/C=C/CC=C(F)F
0, 3, 9, 9

[SiH3]C1CC=CC1 ≈ C1C[C@H]2C[C@H]2[SiH2]1 < C=CC/C=C\[SiH3] ≈ C=CC([SiH3])C=C < C=C[C@H]1C[C@H]1[SiH3] < C[C@@H]1[C@H]2C[C@@]12[SiH3] < C/C=C/CC=[SiH2] < C/C=C\CC=[SiH2]
0, 0, 17, 17, 22, 32, 34, 35

CC(C)=C/C=C/C(C)CO < CC(C)C[C@@H]1OC[C@@H]2C[C@@H]21 ≈ CC(C)[C@H]1C[C@H]2C[C@H]2CO1 < CC(C)C/C=C\C/C=C\O < CC(C)/C=C\[C@H]1C[C@H]1CO < CC(C)C=C=CC(C)CO
0, 1, 1, 6, 15, 16

C=C(C)N(CC)C(N)=O < CC[N+](C(=N)[O-])=C(C)C < C=C(C)[NH+](CC)C(=N)[O-] < C=C([CH2-])[NH+](CC)C(N)=O
0, 22, 28, 60

C[C@@]12C[C@H]3CN[C@@H]1SN3C2 < C=C1C[C@H]2CN[C@@H]1SN2C < C=C1C=NCC(N(C)S)C1 < C=NC1SN(C)CCC1=C < C=C1CC2C[NH2+][C-]1SN2C
0, 5, 9, 13, 52